Calculated reactions, lowest barriers found (gas phase, no zero-point energy; products apart; closed-shell steps only; from a machine-learned potential)

From CC(/C=C/S)CO

| product | barrier (kcal/mol) | reaction energy (kcal/mol) | kind |
|---|---|---|---|
| C/C=C/CS.C=O | 47.0 ± 0.5 | 19.9 ± 0.5 | loss of formaldehyde |
| CC(CO)CC=S | 60.1 ± 0.5 | 0.9 ± 0.5 | [1,3] hydrogen shift |
| C[C@@H]1CO[C@H]1CS | 70.4 ± 0.5 | 7.8 ± 0.5 |  |
| C[C@@H]1CO[C@@H](S)C1 | 71.3 ± 0.5 | -10.3 ± 0.5 |  |
| C=C(C)/C=C/S.O | 72.1 ± 0.5 | 6.6 ± 0.5 | loss of water |

* * *

From BNCSC(C)(F)NC

| product | barrier (kcal/mol) | reaction energy (kcal/mol) | kind |
|---|---|---|---|
| BNCS/C(C)=N\C.F | 27.9 ± 0.7 | 10.9 ± 0.6 | loss of hydrogen fluoride |
| BNCS/C(C)=N/C.F | 43.2 ± 0.6 | 7.4 ± 0.6 | loss of hydrogen fluoride |
| BNCSC(=C)NC.F | 45.2 ± 0.6 | 17.1 ± 0.6 | loss of hydrogen fluoride |
| BN=C.CNC(C)(F)S | 62.7 ± 0.6 | 31.3 ± 0.6 |  |

* * *

From C#CC=C=CSC

| product | barrier (kcal/mol) | reaction energy (kcal/mol) | kind |
|---|---|---|---|
| C#CCC#C.C=S | 50.2 ± 0.5 | 32.6 ± 0.5 |  |
| C=C=CC#CSC | 63.9 ± 0.5 | -0.2 ± 0.5 | [1,5] hydrogen shift |
| C#C/C=C(\C)C=S | 71.0 ± 0.5 | -22.4 ± 0.5 | [1,3] shift of a group |
| C.C#CC#CC=S | 79.7 ± 0.5 | 16.7 ± 0.5 | loss of methane |

* * *

From CC1=NN(C)C(N)NN(C)C1

| product | barrier (kcal/mol) | reaction energy (kcal/mol) | kind |
|---|---|---|---|
| C[N-]/N=C(/C)CN(C)/[NH+]=C/N | 69.0 ± 2.1 | 65.6 ± 2.1 | ring opening |
| C=NC/C(C)=N\N(C)C(N)N | 77.2 ± 0.8 | -10.1 ± 0.8 |  |

* * *

From C=NC(=C)F

| product | barrier (kcal/mol) | reaction energy (kcal/mol) | kind |
|---|---|---|---|
| FC1=NCC1 | 38.0 ± 0.4 | 0.2 ± 0.4 | ring closure (ring of 4) |
| C#[N+][C-](C)F | 62.8 ± 0.4 | 32.2 ± 0.4 | [1,4] hydrogen shift |
| C#CN=C.F | 67.1 ± 0.4 | 34.6 ± 0.4 | loss of hydrogen fluoride |
| C=C=NCF | 76.2 ± 0.3 | 7.5 ± 0.4 | [1,3] shift of a group |
| [CH]NC(=C)F | 87.3 ± 0.3 | 41.8 ± 0.3 | [1,2] hydrogen shift |

* * *

From C/C(Br)=N/C(C)CO

| product | barrier (kcal/mol) | reaction energy (kcal/mol) | kind |
|---|---|---|---|
| C/C=N/C(C)Br.C=O | 54.8 ± 0.6 | 24.2 ± 0.6 | loss of formaldehyde |
| C[C@@H]1CO[C@](C)(Br)N1 | 67.5 ± 0.6 | -7.2 ± 0.6 |  |

* * *

From CC[C@@]1(C)C=C[C@H](O)C1

| product | barrier (kcal/mol) | reaction energy (kcal/mol) | kind |
|---|---|---|---|
| CCC1(C)C=CC=C1.O | 65.8 ± 0.4 | 10.0 ± 0.4 | loss of water |
| CC[C@@]1(C)C[C@@H]2O[C@@H]2C1 | 71.8 ± 0.4 | 12.1 ± 0.4 |  |
| C=CC(C)(CC)CC=O | 75.5 ± 2.0 | 10.1 ± 0.4 |  |
| CCC(C)(C)/C=C\C=O | 86.1 ± 0.4 | 8.9 ± 0.4 |  |

* * *

From C=C(C)C=C=CCCO

| product | barrier (kcal/mol) | reaction energy (kcal/mol) | kind |
|---|---|---|---|
| CC1=C/C(=C/CCO)C1 | 38.1 ± 0.4 | -3.3 ± 0.4 | ring closure (ring of 4) |
| C=C/C=C/C(=C)C.C=O | 45.2 ± 0.4 | 4.0 ± 0.4 | loss of formaldehyde |
| CC(C)=CC#CCCO | 50.3 ± 0.4 | -4.6 ± 0.4 | [1,5] hydrogen shift |
| C=C(C)CC1=CCCO1 | 58.3 ± 0.4 | -22.4 ± 0.4 |  |
| CC(C)=CC1=CC1CO | 65.4 ± 0.6 | 16.5 ± 0.4 |  |
| CC1=CC=C(CCO)C1 | 68.5 ± 0.4 | -31.3 ± 0.4 |  |
| C=C(C)/C=C/C1CCO1 | 69.2 ± 0.4 | -3.0 ± 0.4 |  |
| C=C(C)/C=C\C=C/CO | 71.9 ± 0.4 | -10.2 ± 0.4 | [1,3] hydrogen shift |
| C#CCCCO.C=C=C | 74.7 ± 0.4 | 42.3 ± 0.4 |  |

* * *

From CCN=C=NC(=O)OC

| product | barrier (kcal/mol) | reaction energy (kcal/mol) | kind |
|---|---|---|---|
| CO/C(O)=N/C1=NC1C | 51.1 ± 0.8 | 27.6 ± 0.6 |  |
| C/C=N/C=N/C(=O)OC | 70.4 ± 0.6 | 1.9 ± 0.6 | [1,3] hydrogen shift |
| CCO/C(=N\C#N)OC | 70.8 ± 0.6 | 8.4 ± 0.6 | [1,5] shift of a group |
| C=C.COC(=O)N=C=N | 74.1 ± 0.6 | 22.6 ± 0.6 | loss of ethylene |
| CCNC1=NC(=O)OC1 | 75.0 ± 0.6 | -23.4 ± 0.6 |  |

* * *

From C=C(C#CC(N)=O)CO

| product | barrier (kcal/mol) | reaction energy (kcal/mol) | kind |
|---|---|---|---|
| C=C=C=CC(N)=O.C=O | 51.6 ± 0.6 | 25.4 ± 0.6 | loss of formaldehyde |
| NC1=C=C=C(CO)CO1 | 60.0 ± 0.7 | 56.8 ± 0.7 | ring closure (ring of 6) |
| C=C1/C(=C\C(N)=O)C1O | 67.0 ± 2.1 | 12.9 ± 0.7 |  |
| CC1(C#CC(N)=O)CO1 | 71.6 ± 0.6 | 11.1 ± 0.6 |  |
| C#CC(=C)CO.N=C=O | 72.6 ± 0.6 | 15.7 ± 0.6 | loss of isocyanic acid |
| C=C1CO/C1=C/C(N)=O | 80.7 ± 0.7 | -11.4 ± 0.6 |  |

* * *

From CC(=O)NC=C=Cc1ccc(C)cc1

| product | barrier (kcal/mol) | reaction energy (kcal/mol) | kind |
|---|---|---|---|
| C#C/C=N/C(C)=O.Cc1ccccc1 | 83.4 ± 1.0 | 38.5 ± 1.0 |  |

* * *

From FC=C=C[SiH3]

| product | barrier (kcal/mol) | reaction energy (kcal/mol) | kind |
|---|---|---|---|
| FCC1=C[SiH2]1 | 53.3 ± 0.3 | -2.6 ± 0.3 |  |
| F/C=C/C=[SiH2] | 54.0 ± 0.4 | 0.7 ± 0.4 | [1,3] hydrogen shift |
| C#CC(F)[SiH3] | 54.4 ± 0.4 | 5.4 ± 0.3 | [1,3] shift of a group |
| F/C=C\C=[SiH2] | 55.1 ± 0.4 | -0.3 ± 0.4 | [1,3] hydrogen shift |
| F/C=C1\C[SiH2]1 | 68.0 ± 2.0 | -0.5 ± 0.4 |  |
| FC1C=C1[SiH3] | 73.4 ± 0.4 | 6.5 ± 0.3 |  |
| C#CC=[SiH2].F | 84.2 ± 0.5 | 24.4 ± 0.3 | loss of hydrogen fluoride |